Lowest calculated barriers found (gas phase, electronic energies; products apart; closed-shell steps only; machine-learned potential)

reactant: NC(=S)[C@H]1CC[C@H]2C[C@]21F
product: N=C(S)[C@H]1CC[C@H]2C[C@]21F
barrier: 40.0 ± 0.7 kcal/mol
reaction energy: 11.5 ± 0.7 kcal/mol

reactant: NC(=S)[C@H]1CC[C@H]2C[C@]21F
product: N/C(S)=C/CCC1C=C1F
barrier: 80.4 ± 0.7 kcal/mol
reaction energy: 67.0 ± 0.7 kcal/mol

reactant: NC(=S)[C@H]1CC[C@H]2C[C@]21F
product: F.NC(=S)[C@H]1CC[C@H]2C=C12
barrier: 83.0 ± 0.7 kcal/mol
reaction energy: 54.0 ± 0.7 kcal/mol

reactant: NC(=S)[C@H]1CC[C@H]2C[C@]21F
product: F[C@]12CCC[C@H]1C2.N=C=S
barrier: 94.0 ± 0.7 kcal/mol
reaction energy: 18.7 ± 0.7 kcal/mol

reactant: NC(=S)[C@H]1CC[C@H]2C[C@]21F
product: F.NC(=S)C1CCC2=C1C2
barrier: 94.5 ± 0.7 kcal/mol
reaction energy: 60.9 ± 0.7 kcal/mol


reactant: CC(C)=NOC(=S)SCO
product: C=O.CC(C)=NOC(=S)S
barrier: 30.0 ± 0.7 kcal/mol
reaction energy: 22.0 ± 0.7 kcal/mol

reactant: CC(C)=NOC(=S)SCO
product: CC(C)=NSC(=O)SCO
barrier: 34.5 ± 2.1 kcal/mol
reaction energy: -32.9 ± 0.7 kcal/mol

reactant: CC(C)=NOC(=S)SCO
product: CC(C)=NOC1(S)OCS1
barrier: 59.0 ± 0.7 kcal/mol
reaction energy: 19.1 ± 0.7 kcal/mol

reactant: CC(C)=NOC(=S)SCO
product: C=C(C)NOC(=S)SCO
barrier: 70.7 ± 0.7 kcal/mol
reaction energy: 13.2 ± 0.7 kcal/mol

reactant: CC(C)=NOC(=S)SCO
product: C=C(C)N=O.OCSC=S
barrier: 76.0 ± 2.1 kcal/mol
reaction energy: 40.6 ± 0.7 kcal/mol


reactant: CO/C(Cl)=N\CN
product: C.N/C=N/C(=O)Cl
barrier: 63.5 ± 0.5 kcal/mol
reaction energy: -21.7 ± 0.5 kcal/mol


reactant: O=C1CCN=C(F)C1CO
product: C=O.OC1=CC(F)=NCC1
barrier: 36.9 ± 0.7 kcal/mol
reaction energy: 25.9 ± 0.7 kcal/mol

reactant: O=C1CCN=C(F)C1CO
product: C=O.O=C1C=C(F)NCC1
barrier: 45.9 ± 0.7 kcal/mol
reaction energy: 20.7 ± 0.7 kcal/mol

reactant: O=C1CCN=C(F)C1CO
product: C=C1C(=O)CCN=C1F.O
barrier: 50.0 ± 0.7 kcal/mol
reaction energy: 9.5 ± 0.7 kcal/mol

reactant: O=C1CCN=C(F)C1CO
product: C=C=O.C=N/C(F)=C/CO
barrier: 78.3 ± 0.7 kcal/mol
reaction energy: 54.0 ± 0.7 kcal/mol

reactant: O=C1CCN=C(F)C1CO
product: F.O=C1CCN=C=C1CO
barrier: 80.6 ± 0.7 kcal/mol
reaction energy: 51.2 ± 0.7 kcal/mol